Calculated relative energies of isomers, kcal/mol (gas phase, no zero-point energy; best shapes found; ±0.6 kcal/mol)

CC1=N[C@@H](C)[C@H](O)O1 < CC1=N[C@@H](C)[C@@H](O)O1 < CC(=O)NC/C=C/O < C=CC(O)OC(C)=N < C=CC(O)OC(=C)N
0, 1, 7, 17, 32

CC1(C)N2C(BO)N21 < B/C(N=C(C)C)=N\O < BC1=NC(C)(C)N1O
0, 31, 44

CC/C=C(\F)CO < CCCC1(F)CO1 < OCC(F)C1CC1
0, 5, 6

CN[C@@H]1NCC(=O)[C@]1(C)Cl < CN[C@@H]1NCC(=O)[C@@]1(C)Cl < C/N=C/C(C)(Cl)C(=O)CN < C/N=C/C(C)(Cl)/C(O)=C\N
0, 3, 9, 19

C=NC[C@]1(C)N[C@H]1C < C=CC1(C)CN(C)N1 < C[C@@H]1N2N(C)C[C@@]12C
0, 21, 27

C=CC=C=C(C)NC(C)=O < C=CC(C#CC)OC(C)=N < C=C=C1[C@@H](C)[C@@H]1OC(C)=N
0, 20, 35